Calculated reactions, lowest barriers found (electronic energies, gas phase; closed-shell steps only; machine-learned potential)

Start: FC(F)[C@H]1CC[C@@H]1C1CC1
1. C=CC[C@H]1CC[C@@H]1C(F)F; ΔE = -5.4 ± 0.7 kcal/mol, barrier 71.2 ± 2.1 kcal/mol